Lowest calculated barriers found (gas phase, no zero-point energy; products apart; closed-shell steps only; machine-learned potential, ±0.6 kcal/mol)

reaction, barrier, reaction energy (kcal/mol)
C/N=C1\CCCN=C1Cl >> CNC1=C(Cl)N=CCC1  68.2  +1.4
C/N=C1\CCCN=C1Cl >> C=C.C=NC(Cl)=C=NC  78.0  +59.8
C/N=C1\CCCN=C1Cl >> C=NC1=C(Cl)NCCC1  94.5  +3.7
C/N=C1\CCCN=C1Cl >> C=C/C(=N\C)C(Cl)N=C  97.3  +26.2